Loss of ethane, calculated reaction energy (electronic energies, gas phase; products apart, ions in contact; closed-shell steps only)

reaction energy in kJ/mol
CCC(C)BOCN → C=CBOCN.CC: 92 ± 2
CCC(CO)NCOC → CC.COC/N=C\CO: 100 ± 3
CCC1C[S+]1C → CC.C[S+]1C=C1: 213 ± 2
CC/C(N)=C(/CC)PC → CC.CCC(=N)C#[PH]C: 285 ± 3
CCOCN(CC)CC → CC.CCN(C=O)CC: -63 ± 3
CCOC1(CC)CCSCS1 → CC.CCOC1=CCSCS1: 91 ± 3
CCC/C(Br)=C(/N)O → C=C(Br)C(N)=O.CC: 5 ± 2
CC/C(N)=C(/CC)PC → CC.CCC(=C=N)PC: 117 ± 3
CC[SiH2]CN → C1N[SiH2]1.CC: 117 ± 1
CC/C(O)=C(\C#N)N(C)S → CC.CN(S)C(=C=O)C#N: 144 ± 3